[R]CC(=O)OC with silane: computed barriers for 5 substituents R (electronic energies, gas phase; relative to separate molecules; closed-shell steps only; lowest routes found; ±0.5 kcal/mol)

R = chloro: COC(=O)CCl.[SiH4] → CO.O=C([SiH3])CCl

barrier, kcal/mol
COC(=O)CCl.[SiH4] → CO.O=C([SiH3])CCl: 70
COC(=O)CN(C)C.[SiH4] → CN(C)CC(=O)[SiH3].CO: 70
COC(C)=O.[SiH4] → CC(=O)[SiH3].CO: 71
COC(=O)CF.[SiH4] → CO.O=C([SiH3])CF: 73
COC(=O)CCF.[SiH4] → CO.O=C([SiH3])CCF: 73